Loss of ammonia, calculated (gas phase, electronic energies; products apart; closed-shell steps only; ±0.6 kcal/mol)

(barrier, reaction energy; kcal/mol)
CCOC(N)(O)ON>>CCOC(=O)ON.N  37.5  -5.0
NC1(O)OCNO1>>N.O=C1OCNO1  40.7  0.9
NC1(O)OCNO1>>C=NOC(=O)O.N  45.1  0.4
CNC(=O)[C@@H](NN)[C@@H](O)F>>CNC(=O)C(=N)C(O)F.N  55.0  -12.3
C=C(N)/N=C(/C)CCN>>C=C/C(C)=N\C(=C)N.N  61.1  12.2
N=C(N)SC(CN)CO>>C=C(CO)SC(=N)N.N  61.2  15.8
CO/C(CCN)=C(\C)CO>>C=C/C(OC)=C(/C)CO.N  62.3  12.2
C[C@@H]1CP(C)C[C@@H]1N>>CC1C=CP(C)C1.N  65.2  14.5
CO[C@@H](CCS)[C@@H](C)N>>C/C=C(/CCS)OC.N  73.8  13.8
C[C@@H]1CN[C@]1(N)/C=N/O>>CC1CN/C1=C/N=O.N  73.8  23.6
CO[C@@H](CCS)[C@@H](C)N>>C=CC(CCS)OC.N  73.8  17.5
C[C@@H]1C[C@@](C)(N)[C@H]1C>>CC1=C[C@@H](C)[C@@H]1C.N  75.9  19.2